Calculated barriers for different R in [R]NC(=O)O ([1,3] hydrogen shift) (gas phase, no zero-point energy; closed-shell steps only; lowest routes found)

R = nitro: O=C(O)N[N+](=O)[O-] → O=[N+]([O-])N=C(O)O

| R | barrier (kJ/mol) | reaction energy (kJ/mol) |
|---|---|---|
| acetoxy | 143 ± 2 | 54 ± 2 |
| bromo | 192 ± 2 | 37 ± 2 |
| chloro | 193 ± 2 | 34 ± 1 |
| nitro | 194 ± 2 | 17 ± 2 |
| cyano | 195 ± 2 | 36 ± 2 |
| methylsulfinyl | 199 ± 2 | 25 ± 2 |
| trifluoromethyl | 204 ± 2 | 56 ± 2 |
| mercapto | 206 ± 2 | 68 ± 1 |
| dimethylphosphino | 206 ± 2 | 72 ± 2 |
| trifluoromethoxy | 206 ± 3 | 37 ± 3 |
| methylsulfonyl | 206 ± 2 | 27 ± 2 |
| phenoxy | 208 ± 3 | 37 ± 3 |
| methylthio | 209 ± 2 | 72 ± 2 |
| 4-cyanophenyl | 210 ± 4 | 78 ± 4 |
| 4-(trifluoromethyl)phenyl | 210 ± 4 | 77 ± 4 |
| 2-furyl | 211 ± 3 | 56 ± 3 |
| 4-pyridyl | 211 ± 3 | 79 ± 3 |
| 2-thienyl | 211 ± 3 | 67 ± 3 |
| phenyl | 211 ± 3 | 76 ± 3 |
| methoxy | 212 ± 2 | 40 ± 2 |
| dimethylamino | 212 ± 2 | 48 ± 2 |
| 4-methoxyphenyl | 212 ± 4 | 75 ± 4 |
| hydroxy | 213 ± 2 | 41 ± 1 |
| silyl | 214 ± 2 | 81 ± 1 |
| oxiranyl | 216 ± 2 | 59 ± 2 |
| cyanomethyl | 216 ± 2 | 76 ± 2 |
| difluoromethyl | 217 ± 2 | 73 ± 2 |
| trimethylsilyl | 217 ± 2 | 88 ± 2 |
| methyl | 218 ± 2 | 84 ± 1 |
| cyclopropyl | 218 ± 2 | 79 ± 2 |
| cyclobutyl | 218 ± 2 | 85 ± 2 |
| allyl | 218 ± 2 | 85 ± 2 |
| isopropyl | 219 ± 2 | 85 ± 2 |
| ethyl | 219 ± 2 | 86 ± 2 |
| chloromethyl | 219 ± 2 | 80 ± 2 |
| tert-butyl | 220 ± 2 | 89 ± 2 |
| fluoromethyl | 221 ± 2 | 81 ± 2 |
| benzyl | 221 ± 3 | 88 ± 3 |
| 2-oxopropyl | 222 ± 2 | 81 ± 2 |
| methoxymethyl | 224 ± 2 | 81 ± 2 |
| 2-hydroxyethyl | 228 ± 2 | 87 ± 2 |
| hydroxymethyl | 230 ± 2 | 81 ± 2 |
| amino | 232 ± 2 | 59 ± 1 |